Calculated start, saddle point and product (electronic energies, gas phase; from a machine-learned potential, ±0.03 eV)

C#CC/C=C\C#N.C=[N+]([O-])[O-] → C=[N+]([O-])O.[CH-]=C=C/C=C\C#N (hydrogen transfer between molecules)

Start (Å)
C -0.95 -0.09 -0.25
C -1.95 -0.33 -1.12
C -2.84 -1.44 -1.00
N -3.58 -2.33 -0.92
C -0.63 -0.96 0.93
C -1.06 -0.34 2.18
C -1.43 0.16 3.22
H -0.28 0.75 -0.42
H -2.10 0.32 -1.97
H 0.45 -1.07 0.93
H -1.11 -1.94 0.83
H -1.74 0.59 4.13
C 3.53 1.20 -1.31
N 2.33 0.93 -0.84
O 2.07 -0.23 -0.35
O 1.40 1.82 -0.86
H 4.27 0.42 -1.27
H 3.70 2.19 -1.70

Saddle point (Å), 0.57 eV above the start
C -1.42 0.99 -0.31
C -1.90 0.63 -1.53
C -2.03 -0.73 -1.94
N -2.17 -1.82 -2.31
C -0.84 0.16 0.71
C -0.98 0.63 2.06
C -1.06 1.06 3.19
H -1.41 2.06 -0.10
H -2.20 1.37 -2.24
H 0.53 0.24 0.44
H -1.02 -0.91 0.60
H -1.11 1.42 4.19
C 3.05 -1.06 -0.97
N 2.26 -0.83 0.05
O 2.00 -1.66 0.96
O 1.70 0.39 0.12
H 3.53 -2.02 -1.01
H 3.16 -0.28 -1.70

Product (Å), 0.20 eV from the start
C -1.03 0.97 -0.67
C -0.87 0.57 -1.99
C -0.97 -0.77 -2.39
N -1.04 -1.90 -2.71
C -1.22 0.18 0.46
C -1.52 0.75 1.72
C -1.75 1.23 2.81
H -0.98 2.04 -0.49
H -0.69 1.31 -2.76
H 0.78 0.29 0.96
H -1.33 -0.90 0.35
H -1.93 1.64 3.77
C 1.88 -1.21 -0.45
N 2.33 -0.80 0.70
O 3.28 -1.26 1.36
O 1.71 0.30 1.29
H 2.34 -2.09 -0.85
H 1.08 -0.67 -0.92

Changing bonds at start, saddle and product (Å; atoms numbered as listed): C5-H10 1.09, 1.40, 2.05; H10-O16 3.53, 1.22, 0.99


C/N=C1/CC(O)CO1 → C/N=C1/C=CCO1.O (loss of water)

Start (Å)
C -0.38 -0.82 2.67
N -0.17 -1.34 1.33
C -0.21 -0.51 0.39
C -0.03 -0.82 -1.08
C 0.34 0.53 -1.67
O 1.72 0.82 -1.52
C -0.40 1.48 -0.74
O -0.42 0.84 0.54
H -0.55 -1.66 3.35
H -1.23 -0.14 2.73
H 0.51 -0.28 3.01
H 0.71 -1.59 -1.23
H -0.98 -1.17 -1.49
H 0.02 0.65 -2.70
H 2.23 0.10 -1.91
H -1.43 1.64 -1.08
H 0.11 2.43 -0.64

Saddle point (Å), 2.89 eV above the start
C -0.85 -0.87 2.67
N -0.54 -1.40 1.35
C -0.29 -0.57 0.44
C 0.06 -0.83 -0.96
C 0.14 0.44 -1.62
O 1.89 0.47 -1.74
C -0.19 1.49 -0.59
O -0.27 0.81 0.65
H -1.07 -1.70 3.33
H -1.71 -0.20 2.64
H -0.01 -0.31 3.07
H 1.49 -0.53 -1.19
H -0.26 -1.73 -1.45
H -0.13 0.62 -2.65
H 2.18 0.26 -2.64
H -1.16 1.93 -0.83
H 0.56 2.27 -0.52

Product (Å), 0.26 eV from the start
C -0.72 -0.97 2.63
N -0.73 -1.48 1.27
C -0.64 -0.61 0.35
C -0.63 -0.85 -1.09
C -0.53 0.32 -1.72
O 2.58 0.78 -1.64
C -0.46 1.41 -0.70
O -0.55 0.74 0.56
H -0.80 -1.81 3.32
H -1.55 -0.28 2.81
H 0.20 -0.43 2.85
H 2.17 -0.06 -1.42
H -0.70 -1.84 -1.52
H -0.49 0.50 -2.78
H 3.50 0.67 -1.41
H -1.29 2.11 -0.78
H 0.48 1.96 -0.75

Changing bonds at start, saddle and product (Å; atoms numbered as listed): C4-H12 1.09, 1.48, 2.92; C5-O6 1.42, 1.76, 3.14; O6-H12 2.63, 1.21, 0.96